Calculated start, saddle point and product (gas phase, electronic energies; ±0.6 kcal/mol)

CC1(SN=O)NO1 → CC(=S)NON=O

Reactant (Å):
C -0.410 -0.601 -1.113
C 0.204 0.389 -0.174
S -0.588 0.578 1.431
N -0.213 -1.162 1.952
O -0.546 -1.437 3.046
N 0.741 1.594 -0.735
O 1.589 0.487 -0.171
H -1.457 -0.356 -1.279
H 0.133 -0.566 -2.054
H -0.345 -1.600 -0.687
H 0.769 2.293 0.012

Transition state (Å), 25.8 kcal/mol above it:
C -0.728 -0.591 -1.395
C -0.421 0.047 -0.085
S -1.259 -0.306 1.329
N 0.983 -0.482 2.089
O 1.349 0.384 2.724
N 0.532 1.085 -0.142
O 1.391 -0.011 0.173
H -1.596 -0.081 -1.819
H 0.112 -0.469 -2.073
H -0.975 -1.640 -1.264
H 0.489 1.684 0.688

Product (Å), at -12.2 kcal/mol:
C -0.794 -0.816 -0.811
C -0.823 0.300 0.190
S -2.136 0.680 1.099
N 2.295 -0.293 0.538
O 1.704 -0.632 1.457
N 0.296 1.057 0.295
O 1.459 0.785 -0.332
H -1.396 -0.520 -1.670
H 0.209 -1.046 -1.156
H -1.257 -1.693 -0.370
H 0.320 1.796 0.984

Bond lengths, start to saddle to product (Å; atoms in order): C2-O7 1.39, 1.83, 2.39; S3-N4 1.86, 2.37, 4.57; N4-O7 3.24, 2.01, 1.62


NC(N)/N=C\C(Br)=C/Cl → NC(N)=N/C=C(/Br)CCl ([1,5] hydrogen shift)

Reactant (Å):
N 1.373 -0.869 -1.451
C 0.543 -0.878 -0.263
N 0.603 -2.122 0.464
N 0.996 0.139 0.685
C 0.201 1.038 1.095
C -1.231 1.217 0.741
Br -2.415 0.892 2.177
C -1.740 1.644 -0.412
Cl -0.746 2.020 -1.767
H 1.217 -0.016 -1.975
H 2.348 -0.874 -1.172
H -0.486 -0.718 -0.589
H 0.486 -2.888 -0.187
H 1.518 -2.212 0.890
H 0.577 1.748 1.828
H -2.794 1.792 -0.575

Transition state (Å), 39.2 kcal/mol above it:
N 1.195 -0.501 -1.545
C 0.566 -0.765 -0.283
N 0.456 -2.141 -0.064
N 0.992 -0.075 0.856
C 0.368 0.967 1.328
C -0.913 1.387 0.874
Br -2.147 1.779 2.265
C -1.434 0.932 -0.337
Cl -0.932 1.723 -1.850
H 0.958 0.417 -1.890
H 2.199 -0.528 -1.405
H -0.635 -0.251 -0.456
H 0.934 -2.712 -0.741
H 0.584 -2.421 0.894
H 0.751 1.385 2.250
H -2.492 0.715 -0.409

Product (Å), at -25.6 kcal/mol:
N 1.302 -0.010 -1.005
C 1.110 -0.896 0.024
N 1.759 -2.103 -0.148
N 0.415 -0.706 1.085
C -0.116 0.545 1.381
C -1.115 1.157 0.726
Br -1.786 2.793 1.405
C -1.825 0.625 -0.462
Cl -1.576 1.658 -1.912
H 0.959 0.925 -0.857
H 2.186 -0.067 -1.479
H -1.453 -0.364 -0.710
H 1.753 -2.461 -1.088
H 1.478 -2.780 0.542
H 0.257 1.003 2.289
H -2.899 0.594 -0.304

Changing bonds at start, saddle and product (Å; atoms numbered as listed): C2-H12 1.09, 1.32, 2.72; C8-H12 2.68, 1.43, 1.09


NC/C=C/c1cccc(OC(F)(F)F)c1 → C=Cc1cccc(OC(F)(F)F)c1.C=N

Reactant (Å):
C 0.549 1.182 -0.664
C 1.735 0.938 -1.332
C 2.436 -0.255 -1.156
C 1.912 -1.191 -0.280
C 0.724 -0.962 0.401
C 0.020 0.225 0.211
C -1.244 0.414 0.932
C -2.171 1.344 0.674
O 2.489 -2.425 0.007
C 3.666 -2.771 -0.543
F 3.978 -3.969 -0.083
F 3.614 -2.836 -1.874
F 4.650 -1.931 -0.226
C -3.468 1.450 1.417
N -4.655 1.201 0.595
H 0.040 2.125 -0.808
H 2.138 1.684 -2.001
H 3.362 -0.421 -1.682
H 0.356 -1.722 1.074
H -1.437 -0.293 1.732
H -2.026 2.047 -0.141
H -3.473 0.741 2.245
H -3.574 2.446 1.849
H -4.733 1.904 -0.129
H -4.558 0.312 0.120

Transition state (Å), 106.0 kcal/mol above it:
C 0.545 1.117 -0.900
C 1.762 0.844 -1.499
C 2.429 -0.361 -1.269
C 1.839 -1.284 -0.420
C 0.619 -1.026 0.188
C -0.041 0.178 -0.045
C -1.329 0.410 0.620
C -2.127 1.483 0.524
O 2.376 -2.523 -0.093
C 3.557 -2.913 -0.610
F 3.817 -4.114 -0.133
F 3.535 -2.984 -1.941
F 4.558 -2.099 -0.272
C -3.566 1.644 1.838
N -4.698 1.027 1.339
H 0.049 2.056 -1.095
H 2.213 1.569 -2.160
H 3.374 -0.552 -1.747
H 0.192 -1.775 0.843
H -1.667 -0.409 1.254
H -1.905 2.353 -0.084
H -3.030 1.080 2.594
H -3.483 2.725 1.953
H -5.245 1.720 0.835
H -3.442 1.069 0.618

Product (Å), at +21.1 kcal/mol:
C 0.673 0.863 -1.143
C 1.942 0.618 -1.635
C 2.617 -0.569 -1.351
C 1.975 -1.503 -0.555
C 0.700 -1.277 -0.057
C 0.028 -0.092 -0.346
C -1.327 0.100 0.189
C -2.126 1.147 -0.038
O 2.517 -2.730 -0.174
C 3.741 -3.089 -0.596
F 4.005 -4.275 -0.077
F 3.820 -3.187 -1.924
F 4.694 -2.242 -0.205
C -4.213 2.516 2.716
N -4.918 2.255 1.691
H 0.183 1.796 -1.375
H 2.432 1.360 -2.250
H 3.605 -0.736 -1.747
H 0.235 -2.041 0.551
H -1.694 -0.709 0.813
H -1.817 1.976 -0.660
H -3.176 2.193 2.730
H -4.581 3.047 3.593
H -5.864 2.612 1.807
H -3.119 1.202 0.384

Changing bonds at start, saddle and product (Å; atoms numbered as listed): C8-C14 1.50, 1.96, 3.72; N15-H25 1.01, 1.45, 2.46; C8-H25 2.66, 1.38, 1.08